Calculated relative energies of isomers, kcal/mol (gas phase, electronic energies; best shapes found; machine-learned potential, ±0.8 kcal/mol)

C=C=C(C=C)N1C(=C)CC1=C  0.0
C=CC(C=C)=NC(=C)C1C=C1  14.3
C=C=C(C=C)N1C(=C)[C@H]2C[C@H]21  16.0